Isomers, calculated energies in kJ/mol (gas phase, electronic energies; best shapes found; from a machine-learned potential)

[BH3-]/[O+]=C(\Cc1ccncc1)OO  0
BC1C=C(CC(=O)OO)CC=N1  44 ± 4
[BH3-]/[O+]=C1\CC2(C=CN=CC2)OO1  79 ± 4

COC(=O)C1C=CCC1  0
C=C/C=C(\C)C(=O)OC  44 ± 2
CO/C(O)=C1/C=CCC1  103 ± 2
C=C/C=C\C=C(/O)OC  151 ± 2
CO[C@@]1(O)[C@@H]2C=CC[C@@H]21  151 ± 2